Calculated reactions (electronic energies, gas phase; ±0.7 kcal/mol)

CC/C(=N/[NH:1]CN)C(P)=[S:2] → CCC(/N=[N:1]/CN)=C(\P)[SH:2] ([1,5] hydrogen shift): broken N1–H3; formed S2–H3; activation energy 12 kcal/mol   ΔE 5 kcal/mol